Calculated reaction energies (gas phase, no zero-point energy; products apart; from a machine-learned potential, ±0.5 kcal/mol)

Reactant: ClC1COCCO1
Product: C1=COCCO1.Cl
Reaction energy: 12.7 kcal/mol

Reactant: ClC1COCCO1
Product: ClCC1OCCO1
Reaction energy: -4.6 kcal/mol

Reactant: ClC1COCCO1
Product: O=CCOCCCl
Reaction energy: 2.5 kcal/mol

Reactant: ClC1COCCO1
Product: C=COC(Cl)CO
Reaction energy: 4.7 kcal/mol

Reactant: ClC1COCCO1
Product: C=COCC(O)Cl
Reaction energy: 4.3 kcal/mol

Reactant: ClC1COCCO1
Product: C=C(Cl)OCCO
Reaction energy: 8.0 kcal/mol

Reactant: ClC1COCCO1
Product: OCCO/C=C\Cl
Reaction energy: 9.7 kcal/mol

Reactant: ClC1COCCO1
Product: C[C@@H]1OC[C@@H](Cl)O1
Reaction energy: -11.7 kcal/mol

Reactant: ClC1COCCO1
Product: CCOC(Cl)C=O
Reaction energy: -2.5 kcal/mol